Loss of isocyanic acid, calculated reaction energy and barrier (gas phase, electronic energies; products apart; closed-shell steps only; from a machine-learned potential)

reaction energy, barrier in kcal/mol
C/C(=C\C#N)C(N)=O → C/C=C\C#N.N=C=O: +17 ± 1, 82 ± 1
C=CC(OC(C)=N)C(N)=O → C/C=C/OC(C)=N.N=C=O: +15 ± 1, 62 ± 1
CC(N)(S)OC#N → CC(N)=S.N=C=O: -21 ± 1, 7 ± 1
C=C(N)C(C)C(N)=O → C=C(N)CC.N=C=O: +18 ± 1, 88 ± 1
NC(=O)/C=C/P → C=CP.N=C=O: +18 ± 1, 78 ± 1
O=NSC1NO1 → N=C=O.ON=S: -54 ± 1, 36 ± 2